Computed reactions and their energies (gas phase, electronic energies; reactants and products apart; from a machine-learned potential, ±0.5 kcal/mol)

reaction, reaction energy (kcal/mol)
CC(F)(C=S)CN>>C/C(F)=C/S.C=N,+23.4
CC(F)(C=S)CN>>C[C@@]1(F)CN[C@@H]1S,+7.5
CC(F)(C=S)CN>>CC(=C=S)CN.F,+15.7
CC(F)(C=S)CN>>NC[C@@]1(F)C[C@@H]1S,+12.9
CC(F)(C=S)CN>>C=N.CC(F)C=S,+26.1
CNC(=O)[C@@]1(Cl)C[C@@H]1C>>C/N=C(/O)[C@@]1(Cl)C[C@@H]1C,+19.1
CNC(=O)[C@@]1(Cl)C[C@@H]1C>>CN=C=O.C[C@H]1C[C@H]1Cl,+23.2
COC(N)(Br)OCO>>C=O.CO.NC(=O)Br,+15.1
COC(N)(Br)OCO>>C=O.COC(N)(O)Br,+15.5
COC(N)(Br)OCO>>COC(=N)Br.OCO,+13.3
ON1CNC1.ON=C=S>>O/N=C(/[S-])[NH+]1CN(O)C1,-10.4
CO/C(S)=C1/CO1>>C=C([O-])C(=[SH+])OC,-5.2
CO/C(S)=C1/CO1>>CO.S=C=C1CO1,+24.1
[BH3-]/[O+]=C(/F)CN>>BO/C(F)=C\N.[H][H],+5.1
[BH3-]/[O+]=C(/F)CN>>[BH3-][OH+]C1(F)CN1,+29.2
[BH3-]/[O+]=C(/F)CN>>B.NCF.[C-]#[O+],+23.2